Easiest reactions found, calculated (electronic energies, gas phase; products apart; from a machine-learned potential, ±0.7 kcal/mol)

**C#CC1=C2CNCC2(OC)O1**

| product | barrier (kcal/mol) | reaction energy (kcal/mol) |
|---|---|---|
| C#CC(=O)C1=C(OC)CNC1 | 16.4 | -33.6 |
| C=C=C1OC2(OC)CNC=C12 | 44.7 | -4.6 |
| C#CC1OC2=C1CNC2.C=O | 64.3 | 26.7 |
| C=C=C1O[C@]2(OC)CN3C[C@]132 | 66.4 | 24.2 |

**CCCN=C=C(C)CCl**

| product | barrier (kcal/mol) | reaction energy (kcal/mol) |
|---|---|---|
| C=C(C)/C(Cl)=N/CCC | 24.3 | -14.6 |
| C=CC.CC(C#N)CCl | 40.1 | -4.6 |
| C=C.C=N/C=C(/C)CCl | 54.0 | 19.4 |
| CC(CCl)C1=NCCC1 | 74.2 | -28.4 |